Loss of hydrogen bromide, calculated (electronic energies, gas phase; products apart; closed-shell steps only)

(reaction energy, barrier; kJ/mol)
C=C1CC(Br)P(C)C1 → Br.C=C1C=CP(C)C1: 59 ± 2, 224 ± 2
C=NC(=C)[C@@H](N=O)[C@H](C)CBr → Br.C=NC(=C)C(N=O)C(=C)C: 84 ± 3, 242 ± 3
CC(O)CNBr → Br.CC(=O)CN: -59 ± 2, 216 ± 9
N=C=COC(F)(Br)CCl → Br.N=C=CO/C(F)=C/Cl: 104 ± 3, 170 ± 3
CC(Br)CN1BS1 → Br.C=CCN1BS1: 103 ± 2, 251 ± 2
CC(F)P(N)C(C)(C)Br → Br.C=C(C)P(N)C(C)F: 92 ± 3, 203 ± 3
O=C1CC=C(Br)C1=O → Br.O=C1C#CCC1=O: 332 ± 2, 427 ± 2
C[C@@](S)(Br)[C@@H]1CPSC1 → Br.CC(=S)C1CPSC1: 63 ± 3, 163 ± 3
CC[C@@H]1CCC[C@@]1(C)Br → Br.CCC1=C(C)CCC1: 76 ± 3, 171 ± 3
CPCP(C)C(C)Br → Br.C=CP(C)CPC: 100 ± 2, 235 ± 2
C#CC(Br)(C=C)OC(C)C → Br.C#CC(=C=C)OC(C)C: 126 ± 3, 177 ± 3
COC(Br)(CF)CS → Br.CO/C(=C/S)CF: 105 ± 2, 163 ± 2